Computed reactions, easiest found (gas phase, electronic energies; reactants and products apart)

COC(=O)/C=C/[Si](C)(C)C.[SiH4]
  CO/C(=C/C[Si](C)(C)C)O[SiH3]   barrier 31.9 ± 0.8 kcal/mol   ΔE = -27.2 ± 0.8 kcal/mol  (addition)
  COC(/C=C/[Si](C)(C)C)O[SiH3]   barrier 41.3 ± 0.8 kcal/mol   ΔE = -21.9 ± 0.8 kcal/mol  (addition)
  CO/C(O)=C/C([SiH3])[Si](C)(C)C   barrier 46.3 ± 0.8 kcal/mol   ΔE = -6.9 ± 0.8 kcal/mol  (addition)
  CO[C@@]1(O[SiH3])C[C@H]1[Si](C)(C)C   barrier 53.1 ± 0.8 kcal/mol   ΔE = -17.3 ± 0.8 kcal/mol
  COC(O)([SiH3])/C=C/[Si](C)(C)C   barrier 68.5 ± 0.8 kcal/mol   ΔE = +4.5 ± 0.8 kcal/mol  (addition)
  CO.C[Si](C)(C)/C=C/C(=O)[SiH3]   barrier 68.8 ± 0.8 kcal/mol   ΔE = +14.5 ± 0.8 kcal/mol
  C.C[Si](C)(C)/C=C/C(=O)O[SiH3]   barrier 76.8 ± 0.8 kcal/mol   ΔE = -41.3 ± 0.8 kcal/mol

* * *

[SiH3]/C=C\C#CP
  [SiH2]=CC=C=CP   barrier 41.4 ± 0.5 kcal/mol   ΔE = +19.9 ± 0.4 kcal/mol  ([1,5] hydrogen shift)
  [SiH3]/C=C\C1=[PH]=C1   barrier 47.8 ± 2.1 kcal/mol   ΔE = +3.6 ± 0.4 kcal/mol
  [SiH3]CC=C=C=P   barrier 52.1 ± 0.4 kcal/mol   ΔE = +3.5 ± 0.4 kcal/mol  ([1,5] hydrogen shift)
  [SiH2-]CC=C=C=[PH2+]   barrier 62.1 ± 2.0 kcal/mol   ΔE = +47.0 ± 2.0 kcal/mol  ([1,2] hydrogen shift)
  PC1=C=CC[SiH2]1   barrier 66.3 ± 0.5 kcal/mol   ΔE = +13.6 ± 0.4 kcal/mol

* * *

CC(=O)OC1(C)OC1(C)C
  CC(=O)OC(C)(C)C(C)=O   barrier 32.0 ± 0.4 kcal/mol   ΔE = -17.8 ± 0.4 kcal/mol
  C=C1OC1(C)C.CC(=O)O   barrier 53.6 ± 0.4 kcal/mol   ΔE = +26.7 ± 0.4 kcal/mol  (loss of acetic acid)
  C=C(OC(C)=O)C(C)(C)O   barrier 67.9 ± 0.4 kcal/mol   ΔE = -2.6 ± 0.4 kcal/mol
  C=C=O.CC1(C)OC1(C)O   barrier 75.5 ± 0.4 kcal/mol   ΔE = +37.5 ± 0.4 kcal/mol  (loss of ketene)
  C=C(O)OC1(C)OC1(C)C   barrier 75.8 ± 0.4 kcal/mol   ΔE = +27.5 ± 0.4 kcal/mol  ([1,3] hydrogen shift)
  C[C@@]12O[C@@](C)(O)C[C@]1(C)O2   barrier 87.5 ± 0.4 kcal/mol   ΔE = +8.0 ± 0.4 kcal/mol
  CC(C)=O.CC1(C)OC1=O   barrier 94.1 ± 0.4 kcal/mol   ΔE = +21.3 ± 0.4 kcal/mol  (loss of acetone)

* * *

N=NC1CCN=C1CF
  FCC1=CCCN1.N#N   barrier 16.2 ± 0.7 kcal/mol   ΔE = -47.9 ± 0.6 kcal/mol  (loss of nitrogen)
  NN1[C@@H]2CC=N[C@@]21CF   barrier 40.5 ± 0.6 kcal/mol   ΔE = +14.8 ± 0.6 kcal/mol
  [NH-]NC1CC=[N+]=C1CF   barrier 58.0 ± 0.6 kcal/mol   ΔE = +40.5 ± 2.1 kcal/mol  ([1,4] hydrogen shift)
  N=NC1CCN/C1=C/F   barrier 71.4 ± 0.6 kcal/mol   ΔE = +8.3 ± 0.6 kcal/mol  ([1,3] hydrogen shift)
  C=C1N=CCC1N=N.F   barrier 87.2 ± 0.7 kcal/mol   ΔE = +8.1 ± 0.6 kcal/mol  (loss of hydrogen fluoride)